Calculated start, saddle point and product (gas phase, no zero-point energy; ±0.6 kcal/mol)

CS[C@]1(C)CC[C@@]1(N)O → CSC1(C)CCC1=O.N (loss of ammonia)

Start (Å)
C 0.61 1.73 -2.22
S -0.65 0.53 -1.74
C -0.16 0.26 -0.02
C -0.53 1.44 0.86
C 1.30 -0.21 0.23
C 0.76 -1.23 1.26
C -0.64 -1.09 0.62
N -1.00 -2.07 -0.38
O -1.66 -1.03 1.58
H 1.60 1.30 -2.11
H 0.44 1.96 -3.27
H 0.53 2.64 -1.64
H -0.23 1.27 1.90
H -0.04 2.35 0.51
H -1.61 1.60 0.85
H 1.72 -0.70 -0.64
H 1.99 0.55 0.60
H 1.19 -2.23 1.25
H 0.75 -0.83 2.27
H -0.85 -3.00 -0.03
H -0.50 -1.94 -1.24
H -2.48 -1.18 1.10

Saddle point (Å), 39 kcal/mol above the start
C 0.69 1.64 -2.24
S -0.68 0.63 -1.66
C -0.16 0.35 0.06
C -0.48 1.55 0.93
C 1.26 -0.21 0.29
C 0.68 -1.17 1.35
C -0.72 -0.95 0.74
N -1.09 -2.04 -0.28
O -1.87 -0.98 1.43
H 1.64 1.12 -2.13
H 0.51 1.84 -3.29
H 0.73 2.59 -1.70
H -0.13 1.38 1.95
H 0.01 2.44 0.55
H -1.55 1.70 0.97
H 1.64 -0.75 -0.58
H 2.01 0.50 0.63
H 1.06 -2.19 1.39
H 0.70 -0.75 2.36
H -0.58 -2.91 -0.16
H -1.08 -1.74 -1.26
H -2.06 -1.89 0.40

Product (Å), 4 kcal/mol from the start
C 0.41 1.67 -2.13
S -0.89 0.73 -1.31
C -0.18 0.62 0.35
C -0.23 1.94 1.10
C 1.17 -0.14 0.51
C 0.54 -1.06 1.59
C -0.81 -0.52 1.17
N -0.69 -2.86 -0.92
O -1.95 -0.87 1.32
H 1.37 1.19 -2.01
H 0.16 1.70 -3.18
H 0.46 2.69 -1.75
H 0.17 1.82 2.11
H 0.38 2.69 0.59
H -1.25 2.30 1.17
H 1.44 -0.70 -0.38
H 2.00 0.48 0.83
H 0.66 -2.13 1.46
H 0.79 -0.77 2.61
H -0.70 -3.67 -1.52
H -0.83 -2.05 -1.51
H -1.50 -2.92 -0.32

Bond lengths, start to saddle to product (Å; atoms in order): C7–N8 1.44, 1.54, 3.14; O9–H22 0.96, 1.39, 2.66; N8–H22 2.27, 1.19, 1.01